Easiest reactions found, calculated (gas phase, electronic energies; reactants and products apart; closed-shell steps only)

{
 "reactant": "CCOC1=CN1.N/C=C/C=C\\P",
 "reactions_kj_mol": [
  {
   "product": "CCO[C@@]12N[C@@H]1[C@H](N)C=C[C@H]2P",
   "barrier": 36,
   "reaction_energy": -341,
   "error": 4,
   "type": "[4+2] cycloaddition"
  }
 ]
}

{
 "reactant": "C/C(CO)=N/N.CNCSO",
 "reactions_kj_mol": [
  {
   "product": "CN(CSO)C(C)(CO)NN",
   "barrier": 211,
   "reaction_energy": -24,
   "error": 3,
   "type": "addition"
  }
 ]
}

{
 "reactant": "ClC#CCC1(Cl)C=NOC1",
 "reactions_kj_mol": [
  {
   "product": "Cl.ClC#CCc1cnoc1",
   "barrier": 189,
   "reaction_energy": -13,
   "error": 3,
   "type": "loss of hydrogen chloride"
  },
  {
   "product": "C=C=C(Cl)N1C=C(Cl)CO1",
   "barrier": 216,
   "reaction_energy": 75,
   "error": 3,
   "type": "[3,3] sigmatropic shift"
  },
  {
   "product": "Cl/C=C1\\C[C@@]12C=NO[C@@H]2Cl",
   "barrier": 228,
   "reaction_energy": -20,
   "error": 9
  },
  {
   "product": "ClC#CCC1=CN(Cl)OC1",
   "barrier": 230,
   "reaction_energy": 143,
   "error": 9,
   "type": "[1,3] shift of a group"
  },
  {
   "product": "N=CC(Cl)(C=O)CC#CCl",
   "barrier": 231,
   "reaction_energy": -95,
   "error": 9
  },
  {
   "product": "ClC#CCC1(Cl)[C]NOC1",
   "barrier": 305,
   "reaction_energy": 141,
   "error": 3,
   "type": "[1,2] hydrogen shift"
  }
 ]
}

{
 "reactant": "F[C@@H]1OC(Br)=N[C@H]1Cl",
 "reactions_kj_mol": [
  {
   "product": "F[C@H]1C=N[C@@](Cl)(Br)O1",
   "barrier": 214,
   "reaction_energy": 36,
   "error": 2,
   "type": "[1,3] shift of a group"
  },
  {
   "product": "O=C(Br)/N=C\\C(F)Cl",
   "barrier": 221,
   "reaction_energy": 22,
   "error": 2
  },
  {
   "product": "O=C(Br)N1[C@@H](F)[C@@H]1Cl",
   "barrier": 247,
   "reaction_energy": 70,
   "error": 2,
   "type": "[1,3] shift of a group"
  },
  {
   "product": "Clc1coc(Br)n1.F",
   "barrier": 269,
   "reaction_energy": 34,
   "error": 2,
   "type": "loss of hydrogen fluoride"
  },
  {
   "product": "F[C@H]1N=C(Br)O[C@@H]1Cl",
   "barrier": 274,
   "reaction_energy": 10,
   "error": 3
  },
  {
   "product": "O=C(Br)/N=C(/Cl)CF",
   "barrier": 305,
   "reaction_energy": 7,
   "error": 2
  }
 ]
}

{
 "reactant": "NC1(N)NCC12CC2",
 "reactions_kj_mol": [
  {
   "product": "N=C(N)C1(CN)CC1",
   "barrier": 170,
   "reaction_energy": -87,
   "error": 2
  },
  {
   "product": "N.NC1=NCC12CC2",
   "barrier": 252,
   "reaction_energy": 39,
   "error": 2,
   "type": "loss of ammonia"
  }
 ]
}

{
 "reactant": "NC(=O)/C=[NH+]\\[B-](F)(F)F",
 "reactions_kj_mol": [
  {
   "product": "F.NC(=O)/C=N\\B(F)F",
   "barrier": 186,
   "reaction_energy": 164,
   "error": 3,
   "type": "loss of hydrogen fluoride"
  },
  {
   "product": "N=C(O)/C=[NH+]\\[B-](F)(F)F",
   "barrier": 211,
   "reaction_energy": 61,
   "error": 3,
   "type": "[1,3] hydrogen shift"
  },
  {
   "product": "NC(O)=C=[NH+][B-](F)(F)F",
   "barrier": 222,
   "reaction_energy": 156,
   "error": 3,
   "type": "[1,3] hydrogen shift"
  },
  {
   "product": "NC(NB(F)F)C(=O)F",
   "barrier": 242,
   "reaction_energy": 84,
   "error": 3
  },
  {
   "product": "C=[NH+][B-](F)(F)F.N=C=O",
   "barrier": 320,
   "reaction_energy": 68,
   "error": 3,
   "type": "loss of isocyanic acid"
  }
 ]
}